Computed reactions, easiest found (electronic energies, gas phase; reactants and products apart; closed-shell steps only)

{
  "reactant": "B[C@](C)(N)C(=O)O[C@@H](C)N",
  "reactions_ev": [
    {
      "product": "[BH3-]CC(=[NH2+])C(=O)OC(C)N",
      "reaction_energy": 0.44,
      "barrier": 0.99,
      "error": 0.03
    },
    {
      "product": "C[C@@H](N)OC(=O)[C@@]1([NH3+])[BH2-]C1",
      "reaction_energy": 0.63,
      "barrier": 2.31,
      "error": 0.03
    }
  ]
}

---

{
  "reactant": "C/C(CO)=C1/C(O)=CC1Cl",
  "reactions_ev": [
    {
      "product": "CC(=C=C(O)/C=C/Cl)CO",
      "reaction_energy": 0.59,
      "barrier": 1.78,
      "error": 0.03,
      "type": "ring opening"
    },
    {
      "product": "C[C@]1(C2=C(O)C[C@H]2Cl)CO1",
      "reaction_energy": 0.42,
      "barrier": 3.35,
      "error": 0.03
    },
    {
      "product": "C/C(=C\\O)C1=C(O)CC1Cl",
      "reaction_energy": -0.14,
      "barrier": 3.49,
      "error": 0.03,
      "type": "[1,5] hydrogen shift"
    }
  ]
}

---

{
  "reactant": "CC(C)=CC1(CN)CC1",
  "reactions_ev": [
    {
      "product": "C=C/C(=C\\C(C)C)CN",
      "reaction_energy": -0.23,
      "barrier": 2.64,
      "error": 0.09
    },
    {
      "product": "C=N.CC(C)C=C1CC1",
      "reaction_energy": 1.56,
      "barrier": 2.72,
      "error": 0.03
    },
    {
      "product": "C=C(C)/C=C(\\CC)CN",
      "reaction_energy": -0.24,
      "barrier": 2.73,
      "error": 0.09
    },
    {
      "product": "C=CC(C=C(C)C)CN",
      "reaction_energy": -0.16,
      "barrier": 2.85,
      "error": 0.09
    }
  ]
}

---

{
  "reactant": "CC1=NCNCC1(C)N",
  "reactions_ev": [
    {
      "product": "C=N.C=N/C(C)=C(/C)N",
      "reaction_energy": 1.48,
      "barrier": 2.67,
      "error": 0.03,
      "type": "retro-[4+2] cycloaddition"
    },
    {
      "product": "C=C1NCNCC1(C)N",
      "reaction_energy": 0.31,
      "barrier": 2.92,
      "error": 0.03,
      "type": "[1,3] hydrogen shift"
    },
    {
      "product": "C=NCC(C)(N)C(C)=N",
      "reaction_energy": 0.5,
      "barrier": 3.34,
      "error": 0.03
    },
    {
      "product": "C=C=NCNCC(C)N",
      "reaction_energy": 1.33,
      "barrier": 4.76,
      "error": 0.03
    },
    {
      "product": "C=NC/N=C(/C)C(C)N",
      "reaction_energy": 0.94,
      "barrier": 4.85,
      "error": 0.03
    }
  ]
}

---

{
  "reactant": "C=NC(=O)C(CC)PC",
  "reactions_ev": [
    {
      "product": "CC/C=P\\C.CN=C=O",
      "reaction_energy": 0.48,
      "barrier": 1.78,
      "error": 0.03
    },
    {
      "product": "C=N/C(O)=C\\CC.C=P",
      "reaction_energy": 1.87,
      "barrier": 2.02,
      "error": 0.03
    },
    {
      "product": "C/C=C\\PC.CN=C=O",
      "reaction_energy": 0.47,
      "barrier": 2.18,
      "error": 0.03
    },
    {
      "product": "C=C.C=N/C(O)=C/PC",
      "reaction_energy": 1.58,
      "barrier": 2.73,
      "error": 0.03,
      "type": "loss of ethylene"
    },
    {
      "product": "C=NC=O.CC/C=P\\C",
      "reaction_energy": 1.35,
      "barrier": 2.87,
      "error": 0.03
    },
    {
      "product": "CCC1(PC)O/C1=N/C",
      "reaction_energy": 1.23,
      "barrier": 2.97,
      "error": 0.03
    }
  ]
}

---

{
  "reactant": "C=C1NCC(O)C(=C)S1",
  "reactions_ev": [
    {
      "product": "C=C1S[C@]2(C)NC[C@H]1O2",
      "reaction_energy": -0.36,
      "barrier": 2.25,
      "error": 0.03
    },
    {
      "product": "C=NC(=C)S/C(C)=C\\O",
      "reaction_energy": 0.51,
      "barrier": 2.4,
      "error": 0.03
    },
    {
      "product": "C=NC(=C)S/C(C)=C/O",
      "reaction_energy": 0.66,
      "barrier": 2.45,
      "error": 0.03
    },
    {
      "product": "C#CC(O)CNC(C)=S",
      "reaction_energy": 0.65,
      "barrier": 3.1,
      "error": 0.03
    },
    {
      "product": "C=CSC(=C)NCC=O",
      "reaction_energy": 0.57,
      "barrier": 4.13,
      "error": 0.03
    }
  ]
}

---

{
  "reactant": "C=C=C=NSN.N=CC(O)S",
  "reactions_ev": [
    {
      "product": "C=C(/C=N\\SN)SC(O)C=N",
      "reaction_energy": -1.75,
      "barrier": 1.76,
      "error": 0.09,
      "type": "addition"
    },
    {
      "product": "N=CC(S)OCC=C=NSN",
      "reaction_energy": -0.87,
      "barrier": 2.26,
      "error": 0.03,
      "type": "addition"
    }
  ]
}

---

{
  "reactant": "CC1=C[C@](C)(C(O)O)[C@H](O)C1",
  "reactions_ev": [
    {
      "product": "CC1=C[C@](C)(C=O)[C@H](O)C1.O",
      "reaction_energy": 0.49,
      "barrier": 2.13,
      "error": 0.02,
      "type": "loss of water"
    },
    {
      "product": "C/C(=C/C(C)C(O)O)CC=O",
      "reaction_energy": 0.46,
      "barrier": 3.95,
      "error": 0.02
    }
  ]
}

---

{
  "reactant": "C=C1CCC/C(=C/C)S1",
  "reactions_ev": [
    {
      "product": "C=C[C@]12CCC[C@@]1(C)S2",
      "reaction_energy": -0.14,
      "barrier": 2.0,
      "error": 0.03
    },
    {
      "product": "C=C1CCC[C@]12S[C@@H]2C",
      "reaction_energy": 0.06,
      "barrier": 2.75,
      "error": 0.09
    },
    {
      "product": "C=C(S)CCC=C=CC",
      "reaction_energy": 1.48,
      "barrier": 3.69,
      "error": 0.09
    },
    {
      "product": "C#CCCC/C(S)=C/C",
      "reaction_energy": 1.42,
      "barrier": 3.77,
      "error": 0.09
    }
  ]
}

---

{
  "reactant": "C=C1[C@H](C#N)[C@@H]1OC",
  "reactions_ev": [
    {
      "product": "C=O.CC1=CC1C#N",
      "reaction_energy": 0.69,
      "barrier": 2.43,
      "error": 0.02,
      "type": "loss of formaldehyde"
    },
    {
      "product": "C#CC(C=C=N)OC",
      "reaction_energy": 0.95,
      "barrier": 2.57,
      "error": 0.02
    },
    {
      "product": "C=C/C(=C/C#N)OC",
      "reaction_energy": -1.24,
      "barrier": 2.85,
      "error": 0.02
    },
    {
      "product": "C=C1N=C=CC1OC",
      "reaction_energy": 2.1,
      "barrier": 3.35,
      "error": 0.09,
      "type": "[1,3] shift of a group"
    }
  ]
}

---

{
  "reactant": "CN1C=CSC1.OC/C(O)=N\\O",
  "reactions_ev": [
    {
      "product": "CN1CSC[C@H]1[C@@](O)(CO)N=O",
      "reaction_energy": -0.15,
      "barrier": 1.1,
      "error": 0.04,
      "type": "addition"
    }
  ]
}

---

{
  "reactant": "C=C[C@]1(Cl)O[C@H](S)C1=O",
  "reactions_ev": [
    {
      "product": "C=CC(O)(Cl)C(=O)C=S",
      "reaction_energy": -0.27,
      "barrier": 1.8,
      "error": 0.03
    },
    {
      "product": "C=C[C@]1(Cl)O[C@@H]2S[C@@]21O",
      "reaction_energy": 0.72,
      "barrier": 2.06,
      "error": 0.03
    },
    {
      "product": "O=CC(=O)/C(Cl)=C\\CS",
      "reaction_energy": -0.38,
      "barrier": 2.28,
      "error": 0.03
    },
    {
      "product": "C=C=C1OC(S)C1=O.Cl",
      "reaction_energy": 1.39,
      "barrier": 2.46,
      "error": 0.03,
      "type": "loss of hydrogen chloride"
    }
  ]
}